Computed reactions, easiest found (electronic energies, gas phase; closed-shell steps only; ±1.4 kJ/mol)

reaction, barrier, reaction energy (kJ/mol)
CC=C=C=C1CO1>>C=CC#CC1CO1,241,-63